Calculated start, saddle point and product (gas phase, electronic energies; ±1.3 kJ/mol)

O=C(C1CC1)C1CC1 → C1=C(C2CC2)OCC1 ([1,3] shift of a group)

18
reactant, positions in Å
C -0.373 -1.942 1.631
C 0.330 -2.486 0.442
C 0.469 -1.015 0.782
C -0.259 -0.060 -0.089
O -1.351 -0.330 -0.556
C 0.402 1.239 -0.372
C -0.502 2.446 -0.518
C 0.133 1.861 -1.725
H -1.439 -1.797 1.547
H 0.006 -2.182 2.612
H -0.268 -2.703 -0.429
H 1.203 -3.101 0.594
H 1.414 -0.685 1.185
H 1.376 1.397 0.067
H -1.553 2.252 -0.369
H -0.125 3.382 -0.135
H 0.951 2.390 -2.187
H -0.499 1.281 -2.379

18
transition state, 236 kJ/mol above the reactant
C -0.376 -2.039 1.382
C 0.660 -2.441 0.387
C 0.600 -1.009 0.861
C 0.068 0.006 -0.088
O -0.841 -0.317 -0.889
C 0.539 1.325 0.011
C -0.400 2.414 -0.451
C -0.707 1.855 -1.754
H -1.389 -1.946 1.027
H -0.252 -2.350 2.407
H 0.327 -2.607 -0.626
H 1.494 -3.037 0.723
H 1.370 -0.672 1.539
H 1.502 1.571 0.433
H -1.268 2.571 0.184
H 0.181 3.334 -0.528
H 0.091 1.789 -2.480
H -1.682 1.498 -2.034

18
product, 0 kJ/mol relative to the reactant
C -0.287 -2.104 1.172
C 0.788 -2.262 0.142
C 0.670 -0.968 0.909
C 0.189 0.233 0.220
O -0.805 0.024 -0.703
C 0.543 1.513 0.350
C -0.332 2.351 -0.544
C -0.941 1.261 -1.431
H -1.297 -1.977 0.819
H -0.180 -2.629 2.109
H 0.486 -2.235 -0.892
H 1.630 -2.897 0.372
H 1.418 -0.773 1.663
H 1.279 1.883 1.044
H -1.092 2.888 0.029
H 0.215 3.082 -1.137
H -0.376 1.159 -2.360
H -1.993 1.397 -1.659

Changing bonds at start, saddle and product (Å; atoms numbered as listed): C6–C8 1.51, 2.22, 2.33; O5–C8 2.89, 2.34, 1.44